Isomers, calculated energies in kJ/mol (electronic energies, gas phase; best shapes found; machine-learned potential, ±3 kJ/mol)

| isomer | energy |
|---|---|
| O=CCN1NCC=CC1=O | 0 |
| O=C1C2=CCNN1CC2O | 224 |
| O=CCN1NCC=C=C1O | 232 |

| isomer | energy |
|---|---|
| OCN1SCOCCN1P | 0 |
| C=CN(P)N(CO)SCO | 24 |
| C=CN([PH-])[NH+](CO)SCO | 194 |

| isomer | energy |
|---|---|
| CN(C=N)C(C)(N)F | 0 |
| CNC(N)CC(=N)F | 34 |
| CN1[C@H](N)C[C@@]1(N)F | 52 |

| isomer | energy |
|---|---|
| C=Cc1nncnc1C | 0 |
| C=C=C1N=NCN=C1C | 164 |
| C=C1C2=NN1CN=C2C | 404 |

| isomer | energy |
|---|---|
| CC1=C(C#N)OCC1(Cl)Br | 0 |
| CC1=C(Cl)COC1(Br)C#N | 5 |
| C=C(Cl)C(C)(Br)C(=O)C#N | 33 |
| C=C=C(Cl)COC(Br)=C=N | 293 |

| isomer | energy |
|---|---|
| B1CC2=CSCC2C1 | 0 |
| CC1=C(C=S)CBC1 | 30 |
| C=C1CBCC12CS2 | 56 |